Computed barriers and reaction energies (electronic energies, gas phase; relative to separate molecules; products apart, ions in contact; closed-shell steps only; machine-learned potential)

C#CC([OH:1])=[C:2]=C(C)C>>C#CC(=[O:1])[CH:2]=C(C)C
broken O1–H3; formed C2–H3
barrier 45.5 ± 0.3 kcal/mol, energy change -24.3 ± 0.3 kcal/mol

CC(=[C:3]=C(O)[C:2]#[CH:1])[CH3:4]>>CC([C:3]1=C(O)[C:2]1=[CH2:1])=[CH2:4]
broken C4–H5; formed C1–H5, C2–C3
barrier 46.2 ± 0.4 kcal/mol, energy change 0.9 ± 0.3 kcal/mol

C#CC(O)=[C:1]=C(C)[CH3:2]>>C#C/C(O)=[CH:1]\C(C)=[CH2:2]
broken C2–H3; formed C1–H3
barrier 64.8 ± 0.3 kcal/mol, energy change -16.2 ± 0.3 kcal/mol

C#C[C:1](=C=C(C)[CH3:3])[OH:2]>>C#C[C:1]#CC(C)=[CH2:3].[OH2:2]
broken C1–O2, C3–H4; formed O2–H4
barrier 69.8 ± 0.3 kcal/mol, energy change 7.6 ± 0.3 kcal/mol

C#CC(=C=[C:2](C)[CH3:3])[OH:1]>>C#CC(C#[C:2]C)=[O:1].[CH4:3]
broken O1–H4, C2–C3; formed C3–H4
barrier 80.5 ± 0.3 kcal/mol, energy change 12.8 ± 0.3 kcal/mol

* * *

F[C@@H]1O[CH2:1][C@@H:2]2C[C@H]1C[O:3]2>>F[C@@H]1O[CH:1]=[CH:2]C[C@H]1C[OH:3]
broken C1–H4, C2–O3; formed O3–H4
barrier 73.7 ± 0.6 kcal/mol, energy change 5.4 ± 0.6 kcal/mol

C1O[C@@H:2]([F:1])[C@H:3]2C[C@@H]1O[CH2:4]2>>C1O[C@H:2]2[C@@H:3]([F:1])C[C@@H]1O[CH2:4]2
broken F1–C2, C3–C4; formed F1–C3, C2–C4
barrier 85.0 ± 0.7 kcal/mol, energy change 9.3 ± 0.6 kcal/mol

F[C@@H]1OC[C@@H:1]2[CH2:2][C@H]1C[O:3]2>>F[C@@H]1OC[CH:1]=[CH:2][C@H]1C[OH:3]
broken C1–O3, C2–H4; formed O3–H4
barrier 86.5 ± 0.6 kcal/mol, energy change 8.6 ± 0.6 kcal/mol

F[C@@H]1O[CH2:1][C@@H:2]2C[C@H]1C[O:3]2>>F[C@@H]1O[C@@H:1]2[CH2:2]C[C@H]1C[O:3]2
broken C1–H4, C2–O3; formed C1–O3, C2–H4
barrier 90.0 ± 0.6 kcal/mol, energy change -5.3 ± 0.6 kcal/mol

F[C@H]1[C@@H]2CO[C@@H:3](C2)[CH2:2][O:1]1>>F[C@H]1[C@@H]2CO[C@@:3]([CH3:2])(C2)[O:1]1
broken O1–C2, C3–H4; formed O1–C3, C2–H4
barrier 90.8 ± 0.7 kcal/mol, energy change -6.9 ± 0.6 kcal/mol

F[C@@H:1]1[C@H]2CO[C@H](C2)[CH2:3][O:2]1>>F[CH2:1][C@H]1CO[C@@H]([CH:3]=[O:2])C1
broken C1–O2, C3–H4; formed C1–H4
barrier 97.1 ± 2.1 kcal/mol, energy change 9.7 ± 0.6 kcal/mol

* * *

C[C:4]1(C)C(=[CH2:1])CCO[CH:2]1[CH3:3]>>C[C:4](C)=C(CCO[CH:2]=[CH2:3])[CH3:1]
broken C2–C4, C3–H5; formed C1–H5
barrier 62.4 ± 0.4 kcal/mol, energy change 19.8 ± 0.4 kcal/mol

C=C1CC[O:1][CH:2]([CH3:3])C1(C)C>>C=C(CC[OH:1])C(C)(C)[CH:2]=[CH2:3]
broken O1–C2, C3–H4; formed O1–H4
barrier 73.0 ± 0.4 kcal/mol, energy change 18.9 ± 0.4 kcal/mol

C=C1C[CH2:1][O:2][CH:3](C)C1(C)C>>C=C(C[CH:1]=[O:2])C(C)(C)[CH2:3]C
broken C1–H4, O2–C3; formed C3–H4
barrier 93.8 ± 2.0 kcal/mol, energy change 6.2 ± 0.4 kcal/mol

CC1(C)C([CH3:3])OCC[C:2]1=[CH2:1]>>CC1(C)[C@@H]2OCC[C@@:2]1([CH3:1])[CH2:3]2
broken C3–H4; formed C1–H4, C2–C3
barrier 101.7 ± 0.4 kcal/mol, energy change 10.2 ± 0.4 kcal/mol

* * *

CN1C[PH:1]O1.COC#[C:2]OC>>CN1C[P-:1]O1.CO[CH:2]=C=[O+]C
broken P1–H3; formed H3–C2
barrier 17.4 ± 0.8 kcal/mol, energy change 13.5 ± 2.1 kcal/mol

* * *

COC(=O)c1cn[n:2][nH:1]1>>COC(=O)c1cn[nH:2][n:1]1
broken N1–H3; formed N2–H3
barrier 53.0 ± 0.6 kcal/mol, energy change -1.8 ± 0.6 kcal/mol

COC(=O)[c:1]1cnn[nH:2]1>>COC(=O)[CH:1]1C=NN=[N:2]1
broken N2–H3; formed C1–H3
barrier 61.9 ± 0.7 kcal/mol, energy change 30.6 ± 0.6 kcal/mol

* * *

NC1CN1[CH:2]=[NH:1].S1[C@H]2C(=[CH2:3])[CH2:4][C@@H]12>>N[C@H]1CN1[C@H:2]([NH2:1])[CH2:3]C1=[CH:4][C@H]2S[C@@H]12
broken C4–H5; formed N1–H5, C2–C3
barrier 43.8 ± 0.8 kcal/mol, energy change -6.9 ± 0.9 kcal/mol

* * *

CC[C@@H]1C=C[CH2:1][C@@H:2](CC)[O:3]1>>CCC(/C=C\[CH:1]=[CH:2]/CC)[OH:3]
broken C1–H4, C2–O3; formed O3–H4
barrier 77.3 ± 0.4 kcal/mol, energy change 12.4 ± 0.4 kcal/mol

CC[C@H:1]1C=[CH:2]C[C@H:3](CC)[O:4]1>>CC/[CH:1]=C/[CH2:2]C[C:3](CC)=[O:4]
broken C1–O4, C3–H5; formed C2–H5
barrier 79.1 ± 0.4 kcal/mol, energy change -0.7 ± 0.4 kcal/mol

CC[C@H:1]1C=CC[C@H:2](CC)[O:3]1>>CC[C:1](/C=C\C[CH2:2]CC)=[O:3]
broken C1–H4, C2–O3; formed C2–H4
barrier 93.8 ± 2.0 kcal/mol, energy change -0.8 ± 0.4 kcal/mol

* * *

C[Si](C)(C)c1cn[n:2][nH:1]1>>C[Si](C)(C)c1cn[nH:2][n:1]1
broken N1–H3; formed N2–H3
barrier 50.3 ± 0.6 kcal/mol, energy change -2.2 ± 0.6 kcal/mol

C[Si](C)(C)[c:1]1cnn[nH:2]1>>C[Si](C)(C)[CH:1]1C=NN=[N:2]1
broken N2–H3; formed C1–H3
barrier 54.5 ± 0.7 kcal/mol, energy change 20.8 ± 0.6 kcal/mol

C[Si:2](C)([c:1]1cnn[nH]1)[CH3:3]>>C[Si:2](C)=[CH2:3].c1nn[nH][cH:1]1
broken C1–Si2, C3–H4; formed C1–H4
barrier 91.8 ± 0.7 kcal/mol, energy change 57.7 ± 0.6 kcal/mol